Calculated reactions, lowest barriers found (gas phase, no zero-point energy; products apart; ±3 kJ/mol)

# C[C@@H](O)N1[C@@H](O)[C@@]1(C)Cl
→ C/C(C=O)=N/C(C)O.Cl: barrier 105 kJ/mol   ΔE = -5 kJ/mol  (loss of hydrogen chloride)
→ C[C@H](Cl)N(C=O)[C@@H](C)O: barrier 193 kJ/mol   ΔE = -122 kJ/mol
→ CC=O.C[C@]1(Cl)N[C@H]1O: barrier 203 kJ/mol   ΔE = +56 kJ/mol  (loss of acetaldehyde)
→ C/C(O)=N\C(C)(Cl)CO: barrier 237 kJ/mol   ΔE = -97 kJ/mol
→ C=CO.C[C@]1(Cl)N[C@H]1O: barrier 312 kJ/mol   ΔE = +95 kJ/mol